Calculated reactions, lowest barriers found (gas phase, no zero-point energy; reactants and products apart; closed-shell steps only; from a machine-learned potential)

Reactions of CCCCOC1CN1

| product | barrier (eV) | reaction energy (eV) |
|---|---|---|
| CCCCOC(C)=N | 2.70 ± 0.09 | -1.42 ± 0.02 |
| C1=NC1.CCCCO | 2.83 ± 0.03 | +1.18 ± 0.02 |
| CCCCNCC=O | 3.15 ± 0.02 | -0.91 ± 0.02 |
| C[C@@H]1CCO[C@@H]1CN | 3.73 ± 0.09 | -1.18 ± 0.02 |


Reactions of C=NCC1=C[BH2-][N+]1=O

| product | barrier (eV) | reaction energy (eV) |
|---|---|---|
| C#[N+]CC1=C[BH2-]N1O | 2.18 ± 0.09 | +2.06 ± 0.09 |


Reactions of C#CCC/C=C/C=C\C

| product | barrier (eV) | reaction energy (eV) |
|---|---|---|
| C=C=CC(C=C)/C=C\C | 1.68 ± 0.02 | +0.25 ± 0.02 |
| C#CCC[C@@H]1C=C[C@@H]1C | 2.18 ± 0.02 | +0.54 ± 0.02 |
| C/C=C\C1C=C=CCC1 | 2.89 ± 0.02 | +0.51 ± 0.02 |
| C#CC/C=C/C=C\CC | 3.26 ± 0.02 | +0.03 ± 0.02 |


Reactions of C=CC(S)C=C.C[C@@H]1N[C@@H](N)P1

| product | barrier (eV) | reaction energy (eV) |
|---|---|---|
| C=C[C@H](S)[C@@H](C)N1[C@@H](C)P[C@@H]1N | 2.46 ± 0.04 | -0.93 ± 0.04 |
| C=C[C@H](S)[C@@H](C)P1[C@H](C)N[C@H]1N | 3.24 ± 0.04 | -1.22 ± 0.04 |